Calculated relative energies of isomers, kJ/mol (electronic energies, gas phase; best shapes found)

CSSC(C)=S  0
CC1(S)CSS1  26 ± 2
C=C(S)SSC  36 ± 2

CC1(F)N=C/C(=N/O)O1  0
CC1(F)NC=C(N=O)O1  88 ± 3
C/C(F)=[NH+]\C=C(/[O-])N=O  207 ± 9